Calculated reaction path (gas phase, electronic energies; ±0.7 kcal/mol)

C#C/C(S)=C(\C)C(N)(O)S → C#CC(=S)/C(C)=C(/N)O.S (loss of hydrogen sulfide)

Reactant (Å):
C 2.520 -0.354 2.650
C 1.507 -0.122 2.034
C 0.272 0.188 1.381
S -0.808 0.973 2.533
C 0.098 -0.087 0.066
C 1.227 -0.666 -0.740
C -1.177 0.230 -0.697
N -1.281 -0.598 -1.868
O -2.364 0.033 0.036
S -1.272 2.056 -1.039
H 3.416 -0.562 3.181
H -1.860 1.117 1.724
H 1.481 -0.008 -1.577
H 0.958 -1.639 -1.152
H 2.119 -0.782 -0.134
H -0.459 -0.534 -2.452
H -2.070 -0.275 -2.414
H -2.477 -0.921 0.102
H -0.016 2.147 -1.489

Transition state (Å), 20.8 kcal/mol above it:
C 2.573 -0.159 2.704
C 1.555 -0.004 2.073
C 0.319 0.186 1.382
S -0.782 1.229 2.193
C 0.155 -0.357 0.124
C 1.326 -0.900 -0.649
C -1.115 -0.384 -0.538
N -1.167 -0.725 -1.833
O -2.225 -0.562 0.180
S -1.835 2.218 -0.853
H 3.468 -0.289 3.261
H -1.338 1.729 0.966
H 1.613 -0.221 -1.458
H 1.098 -1.872 -1.085
H 2.191 -1.005 -0.001
H -0.382 -0.460 -2.405
H -2.063 -0.638 -2.284
H -2.934 -0.045 -0.224
H -0.640 2.455 -1.410

Product (Å), at -14.5 kcal/mol:
C 2.511 0.723 2.300
C 1.417 0.458 1.862
C 0.105 0.151 1.369
S -1.176 0.689 2.353
C 0.016 -0.514 0.145
C 1.230 -0.861 -0.674
C -1.243 -0.841 -0.414
N -1.330 -1.453 -1.600
O -2.391 -0.615 0.149
S -1.228 2.589 -1.212
H 3.464 0.957 2.701
H -1.342 2.278 0.089
H 1.246 -0.306 -1.616
H 1.278 -1.928 -0.903
H 2.134 -0.601 -0.133
H -0.519 -1.551 -2.178
H -2.240 -1.562 -2.008
H -2.216 -0.128 1.038
H 0.100 2.710 -1.120

Changing bonds at start, saddle and product (Å; atoms numbered as listed): S4-H12 1.33, 1.44, 2.77; C7-S10 1.86, 2.72, 3.52; S10-H12 2.98, 1.95, 1.34